Calculated relative energies of isomers, kcal/mol (gas phase, no zero-point energy; best shapes found; from a machine-learned potential, ±0.5 kcal/mol)

COCC(N)C=O < COCC(O)C=N < COC/C(N)=C\O
0, 2, 6

C[C@H]1C(=O)[C@H](F)CCB[Si@H]1O < C[C@H]1C(O)=C(F)CCB[Si@H]1O < C[C@H]1[C@@H](O)[C@@]2(F)CCB[Si@@]12O
0, 13, 19

Nc1ccc(CCO)o1 < NC(=O)C=C=CCCO < [NH3+]/C([O-])=C\C#CCCO
0, 11, 47

CC[C@]1(C)C=C[C@@H](O)C1 < CCC(C)(C)/C=C\C=O < C=CC(C)(CC)CC=O < CC[C@]1(C)C[C@H]2O[C@H]2C1
0, 9, 10, 12